Computed activation energies (gas phase, electronic energies; relative to separate molecules; closed-shell steps only; from a machine-learned potential)

reaction, barrier (kcal/mol)
C[C@]1(S)C[C@@]1(S)Cl -> C=C(S)C(C)=S.Cl | 39.6 ± 0.5
C[C@]1(S)C[C@@]1(S)Cl -> CC1(S)CC1=S.Cl | 54.0 ± 0.5
C[C@]1(S)C[C@@]1(S)Cl -> CC(C)(S)C(=S)Cl | 61.9 ± 0.5
C[C@]1(S)C[C@@]1(S)Cl -> CC(=S)C(C)(S)Cl | 62.6 ± 0.5
COC(=O)CC(C=O)C(C)C -> COC1=C[C@H](C(C)C)[C@H](O)O1 | 51.6 ± 0.5
COC(=O)CC(C=O)C(C)C -> CO/C(O)=C\C(C=O)C(C)C | 73.5 ± 0.5
COC(=O)CC(C=O)C(C)C -> CC(C)C=C=O.COC(C)=O | 84.6 ± 2.0
COC(=O)CC(C=O)C(C)C -> C.C/C=C(/C=O)CC(=O)OC | 96.3 ± 0.4
F.N#CCCC(=O)OO -> N#CCCC(O)(F)OO | 36.7 ± 0.6
F.N#CCCC(=O)OO -> N#CCCC(=O)F.OO | 40.6 ± 0.6
F.N#CCCC(=O)OO -> N=C(F)CCC(=O)OO | 45.5 ± 0.6
C=C(C)OCS.OC1(S)CN1 -> C=S.CC(C)=O.NCC(=O)S | 25.0 ± 0.8
C=C(C)OCS.OC1(S)CN1 -> CC(C)(OCS)OC1(S)CN1 | 39.4 ± 0.8
C=C(C)OCS.OC1(S)CN1 -> CC(C)(OCS)N1CC1(O)S | 50.0 ± 0.8
C=C(C)OCS.OC1(S)CN1 -> C[C@H](CS[C@]1(O)CN1)OCS | 57.7 ± 0.8
C=CC=C.O=C(Cc1cccs1)OO -> C=CC1CO1.O=C(O)Cc1cccs1 | 20.0 ± 1.0
C=CC=C.O=C(Cc1cccs1)OO -> O=C(C[C@]12CC=CC[C@H]1C=CS2)OO | 29.8 ± 1.0
CC(Br)=C=C(C)ON -> Br.C=C(C#CC)ON | 33.3 ± 0.6
CC(Br)=C=C(C)ON -> CC#CC(C)Br.N=O | 50.5 ± 0.6
C=C1[C@@H]2CC[C@H]1CC2 -> C[C@]12[C@@H]3CC[C@H]1[C@H]2C3 | 85.8 ± 2.0
C=C1[C@@H]2CC[C@H]1CC2 -> C=C1C=CCC1CC | 114.2 ± 0.3
O=C(O)CCC(=O)OO.O=COO -> O=COOC(=O)CCC(=O)O.OO | 37.8 ± 0.5
O=C(O)CCC(=O)OO.O=COO -> O=C(O)C/C=C(/OO)OC(O)OO | 50.9 ± 0.6